[2+2] cycloaddition, calculated barrier and reaction energy (electronic energies, gas phase; relative to separate molecules; from a machine-learned potential, ±3 kJ/mol)

(barrier, reaction energy; kJ/mol)
C=P.COC(=O)OCN → COC1(OCN)CPO1: 169, -26
C=P.COC(=O)OCF → COC1(OCF)CPO1: 157, -41
C=COC.COC(=O)OC → COC1CC(OC)(OC)O1: 214, 33
C=P.COCCOC(=O)OC → COCCOC1(OC)CPO1: 150, -33
BO.COC(=O)OCCl → COC1(OCCl)O[BH2-][OH+]1: 71, 65